Calculated reactions (electronic energies, gas phase; relative to separate molecules; closed-shell steps only; ±0.6 kcal/mol)

reactant: C[Si:2](C)(C)[CH2:1]F.OC=[CH2:3]
product: C[Si:2](C)(C)/[CH:3]=C\O.F[CH3:1]
bonds: broken C1–Si2, C3–H4; formed C1–H4, Si2–C3
barrier: 78.6 kcal/mol

reactant: C[Si](C)(C)[CH2:1]F.O[CH:3]=[CH2:2]
product: C[Si](C)(C)[C@H:1](F)[C@@H:3](O)[CH3:2]
bonds: broken C1–H4; formed C1–C3, H4–C2
barrier: 85.5 kcal/mol

reactant: C[Si](C)(CF)[CH3:1].O[CH:3]=[CH2:2]
product: C[Si](C)(CF)[CH2:1][CH:3](O)[CH3:2]
bonds: broken C1–H4; formed C1–C3, H4–C2
barrier: 88.5 kcal/mol

reactant: C[Si](C)(CF)[CH3:1].O[CH:3]=[CH2:2]
product: C[Si](C)(CF)[CH2:1][CH2:2][CH2:3]O
bonds: broken C1–H4; formed C1–C2, H4–C3
barrier: 99.6 kcal/mol